Easiest reactions found, calculated (electronic energies, gas phase; relative to the pair in contact; ±1 kcal/mol)

Start: C=[N+]([O-])[O-].Fc1ccc(C2CS2)cc1
→ O=[N+]([O-])CC(C[S-])c1ccc(F)cc1: activation energy 15.9 kcal/mol   reaction energy -23.4 kcal/mol
→ C=[N+]([O-])OC(C[S-])c1ccc(F)cc1: activation energy 16.3 kcal/mol   reaction energy +3.9 kcal/mol
→ C=[N+]([O-])OCC([S-])c1ccc(F)cc1: activation energy 16.7 kcal/mol   reaction energy +2.9 kcal/mol
→ O=[N+]([O-])CCC([S-])c1ccc(F)cc1: activation energy 18.3 kcal/mol   reaction energy -26.4 kcal/mol